Calculated reactions (gas phase, no zero-point energy; ±0.02 eV)

Reactions of C/C=C(/CC)C(C)Br
1. Br.C=C/C(=C/C)CC; activation energy 1.63 eV  (loss of hydrogen bromide)
2. Br.C=C/C(=C\C)CC; activation energy 1.94 eV  (loss of hydrogen bromide)